Lowest calculated barriers found (gas phase, electronic energies; reactants and products apart; closed-shell steps only; from a machine-learned potential)

FCC#CC1CCCO1
1. O=CCCC=C=CCF; Ea = 51.5 ± 0.7 kcal/mol, reaction energy -5.3 ± 0.6 kcal/mol
2. C=C=C(F)C1CCCO1; Ea = 67.1 ± 0.6 kcal/mol, reaction energy -0.8 ± 0.6 kcal/mol  ([1,3] shift of a group)
3. C=C=C=C1CCCO1.F; Ea = 73.0 ± 0.6 kcal/mol, reaction energy +11.0 ± 0.7 kcal/mol  (loss of hydrogen fluoride)
4. OCC/C=C/C#CCF; Ea = 81.8 ± 0.6 kcal/mol, reaction energy +6.2 ± 0.6 kcal/mol
5. C=CCC(O)C#CCF; Ea = 84.3 ± 0.6 kcal/mol, reaction energy +9.4 ± 0.6 kcal/mol
6. C#CCF.C1=COCC1; Ea = 85.1 ± 0.6 kcal/mol, reaction energy +24.4 ± 0.6 kcal/mol


CS[C@]1(O)[C@H]2N[C@]21C
1. CS/C(O)=C\C(C)=N; Ea = 32.0 ± 0.6 kcal/mol, reaction energy -40.9 ± 0.6 kcal/mol
2. CSC(=O)C1(C)CN1; Ea = 33.2 ± 0.6 kcal/mol, reaction energy -44.5 ± 0.6 kcal/mol
3. CSC(=O)[C@H]1N[C@@H]1C; Ea = 35.1 ± 0.6 kcal/mol, reaction energy -44.7 ± 0.6 kcal/mol
4. CS/C(O)=C(/C)C=N; Ea = 36.0 ± 0.6 kcal/mol, reaction energy -42.2 ± 0.6 kcal/mol
5. CS.C[C@@]12N[C@@H]1C2=O; Ea = 54.3 ± 0.6 kcal/mol, reaction energy +16.3 ± 0.6 kcal/mol  (loss of methanethiol)


CC1=CNPC1(N)Cl
1. Cc1c[nH]pc1N.Cl; Ea = 9.0 ± 0.6 kcal/mol, reaction energy -10.5 ± 0.6 kcal/mol  (loss of hydrogen chloride)
2. C/C(=C/N[PH-])C(=[NH2+])Cl; Ea = 35.5 ± 0.6 kcal/mol, reaction energy +28.9 ± 0.6 kcal/mol  (ring opening)
3. CC(C=N)C(=N)PCl; Ea = 69.6 ± 0.6 kcal/mol, reaction energy +1.0 ± 0.6 kcal/mol


FC1NOCO1
1. C1=NOCO1.F; Ea = 40.3 ± 0.4 kcal/mol, reaction energy +5.1 ± 0.4 kcal/mol  (loss of hydrogen fluoride)
2. C=O.NC(=O)F; Ea = 59.4 ± 0.4 kcal/mol, reaction energy -42.0 ± 0.4 kcal/mol  (loss of formaldehyde)


C/C=C1/NS1.C=CC(=C)ON
1. C=C[C@]1(ON)CSC(=N)[C@@H]1C; Ea = 19.8 ± 2.1 kcal/mol, reaction energy -68.6 ± 0.8 kcal/mol
2. C[C@H]1CC=C(ON)C[C@]12NS2; Ea = 24.3 ± 0.8 kcal/mol, reaction energy -55.0 ± 0.8 kcal/mol  ([4+2] cycloaddition)


CCN1CCNC1F
1. CCN1C=NCC1.F; Ea = 23.2 ± 0.6 kcal/mol, reaction energy +7.5 ± 0.6 kcal/mol  (loss of hydrogen fluoride)
2. CCNCC/N=C/F; Ea = 67.0 ± 0.6 kcal/mol, reaction energy +14.2 ± 0.6 kcal/mol
3. C=C.FC1NCCN1; Ea = 77.4 ± 0.6 kcal/mol, reaction energy +24.6 ± 0.6 kcal/mol  (loss of ethylene)
4. CC[NH+]1C[CH-]NC1F; Ea = 85.0 ± 0.6 kcal/mol, reaction energy +77.6 ± 0.6 kcal/mol  (hydrogen shift)